Calculated reaction path (gas phase, electronic energies; machine-learned potential, ±0.03 eV)

COC1=NC(C)(CF)CC1 → C.COC1=CCC(CF)=N1 (loss of methane)

22
reactant, positions in Å
C -1.3 -1.8 -2.3
O -1.7 -0.6 -1.8
C -0.9 -0.1 -0.8
N 0.1 -0.6 -0.4
C 0.7 0.2 0.7
C 0.5 -0.5 2.0
C 2.2 0.4 0.4
F 2.4 1.1 -0.8
C -0.1 1.5 0.7
C -1.3 1.2 -0.2
H -2.0 -2.1 -3.1
H -1.2 -2.6 -1.5
H -0.3 -1.7 -2.8
H 1.0 0.0 2.8
H 1.0 -1.5 2.0
H -0.5 -0.7 2.2
H 2.6 1.0 1.2
H 2.7 -0.6 0.3
H -0.3 1.9 1.7
H 0.5 2.3 0.2
H -1.6 2.0 -0.9
H -2.2 1.0 0.4

22
transition state, 3.62 eV above the reactant
C -1.2 -1.8 -2.4
O -1.6 -0.6 -1.9
C -0.8 0.0 -1.0
N 0.4 -0.5 -0.7
C 0.9 0.3 0.2
C -0.4 -0.2 2.1
C 2.3 0.1 0.8
F 3.2 0.9 0.1
C 0.2 1.7 0.2
C -1.1 1.1 -0.2
H -2.0 -2.1 -3.1
H -1.0 -2.5 -1.7
H -0.2 -1.6 -3.0
H -0.0 0.6 2.8
H 0.3 -1.1 2.1
H -1.4 -0.6 2.4
H 2.3 0.4 1.8
H 2.6 -0.9 0.6
H 0.3 2.2 1.1
H 0.7 2.2 -0.6
H -2.0 1.7 -0.4
H -1.1 0.4 0.9

22
product, 1.21 eV relative to the reactant
C -1.3 -1.9 -2.2
O -1.7 -0.6 -1.8
C -0.8 0.1 -1.2
N 0.5 -0.5 -0.8
C 1.1 0.5 -0.2
C -0.8 -0.4 2.6
C 2.5 0.2 0.4
F 3.3 1.3 0.2
C 0.4 1.8 -0.1
C -0.9 1.4 -0.8
H -2.1 -2.4 -2.7
H -1.0 -2.5 -1.4
H -0.4 -1.9 -2.9
H -0.3 0.4 3.1
H -0.0 -1.1 2.4
H -1.5 -0.8 3.3
H 2.4 0.0 1.5
H 2.9 -0.6 -0.1
H 0.2 2.1 0.9
H 0.9 2.6 -0.6
H -1.7 2.1 -1.1
H -1.2 -0.0 1.7

Changing bonds at start, saddle and product (Å; atoms numbered as listed): C5-C6 1.52, 2.31, 3.50; C10-H22 1.09, 1.34, 2.94; C6-H22 3.56, 1.49, 1.09